Computed reactions, easiest found (electronic energies, gas phase; reactants and products apart; closed-shell steps only; from a machine-learned potential)

# COC1(C)COCS1

| product | barrier (kJ/mol) | reaction energy (kJ/mol) | kind |
|---|---|---|---|
| CO/C(C)=C\OCS | 239 ± 3 | 78 ± 2 |  |
| C=C1COCS1.CO | 278 ± 2 | 82 ± 2 | loss of methanol |
| COCOCC(C)=S | 305 ± 3 | 58 ± 2 |  |
| C=S.CO/C(C)=C/O | 361 ± 2 | 152 ± 2 |  |
| COC1COCSC1 | 375 ± 2 | 11 ± 2 |  |

* * *

# O/C=C/B(O)O.[SiH4]

| product | barrier (kJ/mol) | reaction energy (kJ/mol) | kind |
|---|---|---|---|
| O/C=C/B(O)O[SiH3].[H][H] | 175 ± 2 | -69 ± 2 |  |
| OB(O)/C=C/O[SiH3].[H][H] | 179 ± 2 | -53 ± 2 |  |
| OCC([SiH3])B(O)O | 225 ± 2 | -106 ± 2 | addition |
| OB(O)CC(O)[SiH3] | 238 ± 9 | -84 ± 2 | addition |

* * *

# CC(=O)/C=C/O.c1c[nH]cn1

| product | barrier (kJ/mol) | reaction energy (kJ/mol) | kind |
|---|---|---|---|
| CC1=C[C@@H](O)[C@H]2N=CN[C@H]2O1 | 118 ± 3 | -25 ± 3 | [4+2] cycloaddition |
| C/C(O)=C/C(O)c1cnc[nH]1 | 146 ± 3 | -61 ± 3 | addition |
| CC(=O)[C@@H](CO)[C@H]1C=NC=N1 | 235 ± 3 | -4 ± 3 | addition |